Isomers by computed energy, kJ/mol (gas phase, electronic energies; best shapes found; ±3 kJ/mol)

| isomer | energy |
|---|---|
| CC(C#N)C(=S)C=C=S | 0 |
| C/C(C#N)=C(\S)C=C=S | 3 |
| CC1(C#N)C(=S)C=C1S | 9 |
| C[C@]1(C#N)C(=S)[C@@H]2S[C@@H]21 | 34 |
| CC(=C=N)C(=S)C=C=S | 73 |

---

| isomer | energy |
|---|---|
| CC1CCPNN1C#N | 0 |
| C=C(C)N1[C]NP(C)N1 | 32 |
| C=C(C)N1NP(C)C1=N | 51 |
| C=C(C)N(C#N)NPC | 60 |

---

| isomer | energy |
|---|---|
| C=C(CO)C(C)F | 0 |
| CC(F)C1COC1 | 42 |
| CC(F)[C-]1C[OH+]C1 | 380 |

---

| isomer | energy |
|---|---|
| OC1=CCNC(F)=N1 | 0 |
| O=C=NC1(F)CCN1 | 28 |
| N=C(O)C1CN=C1F | 86 |
| OC1=N[C@]2(F)NC[C@H]12 | 161 |
| C=NC1(F)C=C(O)N1 | 175 |